Calculated reaction path (electronic energies, gas phase; from a machine-learned potential, ±0.6 kcal/mol)

C=CNC#CCCC → C#C.CCCC=C=N (loss of acetylene)

Reactant (Å):
C -2.24 2.32 -0.26
C -2.66 2.03 0.97
N -2.18 0.97 1.75
C -1.19 0.17 1.34
C -0.30 -0.55 0.94
C 0.78 -1.39 0.42
C 1.49 -0.73 -0.77
C 2.61 -1.61 -1.31
H -2.69 3.15 -0.79
H -1.46 1.75 -0.75
H -3.43 2.60 1.46
H -2.48 0.91 2.70
H 1.50 -1.58 1.21
H 0.38 -2.36 0.11
H 1.89 0.23 -0.45
H 0.76 -0.53 -1.55
H 2.22 -2.57 -1.66
H 3.35 -1.82 -0.54
H 3.12 -1.13 -2.14

Transition state (Å), 65.1 kcal/mol above it:
C -1.86 1.83 -0.01
C -2.68 1.81 0.94
N -2.31 0.37 2.26
C -1.23 -0.17 1.83
C -0.39 -0.23 0.88
C 0.64 -1.08 0.22
C 1.30 -0.37 -0.96
C 2.37 -1.23 -1.61
H -1.59 2.31 -0.92
H -0.86 0.81 0.30
H -3.55 2.15 1.45
H -2.17 0.92 3.11
H 1.40 -1.34 0.95
H 0.19 -2.02 -0.13
H 1.73 0.57 -0.61
H 0.53 -0.11 -1.69
H 1.95 -2.17 -1.97
H 3.16 -1.47 -0.90
H 2.82 -0.72 -2.46

Product (Å), at 23.6 kcal/mol:
C -3.16 2.99 -0.64
C -3.39 2.25 0.28
N -1.39 0.63 2.63
C -0.94 0.37 1.52
C -0.58 -0.01 0.32
C 0.39 -1.13 0.06
C 1.65 -0.66 -0.66
C 2.62 -1.81 -0.92
H -2.96 3.65 -1.44
H -0.99 0.55 -0.51
H -3.58 1.59 1.10
H -0.86 1.34 3.14
H 0.66 -1.60 1.00
H -0.10 -1.90 -0.55
H 2.13 0.11 -0.07
H 1.37 -0.19 -1.61
H 2.15 -2.59 -1.51
H 2.94 -2.25 0.02
H 3.50 -1.47 -1.46

Changing bonds at start, saddle and product (Å; atoms numbered as listed): C1-H10 1.08, 1.47, 3.26; C2-N3 1.39, 1.99, 3.49; C5-H10 3.08, 1.28, 1.08


C=CC(=N/O)/C(=C/C)OC → C=C/C(N=O)=C(/CC)OC ([1,5] hydrogen shift)

Reactant (Å):
C 1.46 0.72 -2.13
C 2.00 0.13 -1.06
C 1.27 -0.14 0.17
N 1.95 -0.66 1.14
O 1.27 -0.92 2.31
C -0.19 0.17 0.25
C -0.66 1.20 0.97
C -2.10 1.59 1.06
O -1.04 -0.59 -0.50
C -0.65 -1.94 -0.69
H 2.04 0.91 -3.02
H 0.43 1.04 -2.13
H 3.04 -0.18 -1.05
H 0.37 -0.56 2.21
H 0.08 1.81 1.48
H -2.39 1.76 2.09
H -2.73 0.81 0.64
H -2.28 2.51 0.51
H -1.47 -2.41 -1.22
H -0.48 -2.44 0.26
H 0.26 -2.01 -1.30

Transition state (Å), 28.5 kcal/mol above it:
C 1.90 0.46 -2.08
C 2.11 -0.14 -0.90
C 1.22 -0.07 0.24
N 1.72 -0.55 1.39
O 1.14 -0.39 2.51
C -0.17 0.28 0.22
C -0.71 0.94 1.35
C -2.21 1.04 1.52
O -1.06 -0.30 -0.60
C -0.67 -1.41 -1.42
H 2.63 0.40 -2.87
H 1.01 1.05 -2.27
H 3.03 -0.69 -0.72
H -0.09 0.19 2.15
H -0.14 1.82 1.63
H -2.44 1.40 2.52
H -2.68 0.08 1.38
H -2.64 1.74 0.80
H -1.59 -1.92 -1.65
H 0.00 -2.06 -0.87
H -0.18 -1.06 -2.32

Product (Å), at 18.8 kcal/mol:
C 1.95 0.37 -2.05
C 2.08 -0.30 -0.90
C 1.27 -0.08 0.31
N 2.10 -0.19 1.46
O 1.71 0.29 2.52
C -0.08 0.15 0.39
C -0.78 0.68 1.61
C -2.29 0.79 1.47
O -0.95 -0.11 -0.60
C -0.70 -1.12 -1.57
H 2.63 0.19 -2.87
H 1.18 1.11 -2.19
H 2.91 -0.99 -0.77
H -0.51 0.03 2.44
H -0.34 1.64 1.87
H -2.70 1.18 2.40
H -2.75 -0.17 1.27
H -2.57 1.47 0.66
H -1.68 -1.51 -1.83
H -0.07 -1.90 -1.15
H -0.22 -0.71 -2.46

Changing bonds at start, saddle and product (Å; atoms numbered as listed): O5-H14 0.97, 1.40, 2.24; C7-H14 2.38, 1.26, 1.09